Partners for FC(F)(F)OC1=CC1: lowest computed barriers found (electronic energies, gas phase; relative to the pair in contact; products in contact; machine-learned potential, ±0.7 kcal/mol)

barrier and reaction energy in kcal/mol
acetaldehyde enolate → O=CCC1=CC1.[O-]C(F)(F)F   12.7   -50.1
chloride → FC(F)(F)O[C-]1CC1Cl   21.3   15.2
borohydride → [BH3-]CC[C]OC(F)(F)F   15.9   -18.9
cyanomethanide → N#CCC1C[C-]1OC(F)(F)F   6.2   -39.7
cyanide → N#CC1C[C-]1OC(F)(F)F   13.5   -25.4
tert-butyl cation → CC(C)(C)CC=C=[O+]C(F)(F)F   10.3   -26.6